Reactions found by calculation (gas phase, no zero-point energy; reactants and products apart)

C1NO[C:2](=[CH2:1])O1.C[C@]1(Cl)[C@@H](Cl)[NH:3]1 → C[C@]1(Cl)[C@@H](Cl)[N:3]1[C@:2]1([CH3:1])OCNO1 (addition): broken N3–H4; formed C1–H4, C2–N3; activation energy 26.0 ± 0.9 kcal/mol; ΔE = -25.0 ± 0.8 kcal/mol

C[C:1]1([PH2:2])C(=O)C[CH2:3]C=C1Cl → C[C:1]1=C(Cl)C=[CH:3]CC1=O.[PH3:2] (fragmentation): broken C1–P2, C3–H4; formed P2–H4; activation energy 48.3 ± 0.7 kcal/mol; ΔE = 15.2 ± 0.7 kcal/mol

CC1([PH2:1])C(Cl)=CCC[C:2]1=[O:3] → C[C@]12C(Cl)=CCC[C@@:2]1([OH:3])[PH:1]2 (rearrangement): broken P1–H4; formed P1–C2, O3–H4; activation energy 50.6 ± 0.7 kcal/mol; ΔE = 10.2 ± 0.7 kcal/mol

CC1([PH2:1])C(=O)CC[CH:2]=[C:3]1Cl → C[C@@]12C(=O)CC[CH2:2][C@:3]1(Cl)[PH:1]2 (rearrangement): broken P1–H4; formed P1–C3, C2–H4; activation energy 57.4 ± 2.1 kcal/mol; ΔE = -3.2 ± 0.7 kcal/mol

C[C:1]1([PH2:2])C(Cl)=CCC[C:3]1=O → C[C:1](/C(Cl)=C\CC[CH:3]=O)=[PH:2] (rearrangement): broken C1–C3, P2–H4; formed C3–H4; activation energy 63.2 ± 0.7 kcal/mol; ΔE = 23.3 ± 0.7 kcal/mol

O=C1CCC=C(Cl)[C:2]1([CH3:1])[PH2:3] → O=C1CCC=C(Cl)[C:2]1=[PH:3].[CH4:1] (loss of methane): broken C1–C2, P3–H4; formed C1–H4; activation energy 71.7 ± 2.1 kcal/mol; ΔE = 14.9 ± 0.7 kcal/mol

CC1(P)[C:1](=[O:2])C[CH2:3]C=[C:4]1Cl → C[C@@]1(P)[C@@:1]2([OH:2])C[CH:3]=C[C@@:4]12Cl (rearrangement): broken C3–H5; formed C1–C4, O2–H5; activation energy 78.4 ± 0.7 kcal/mol; ΔE = 26.6 ± 0.7 kcal/mol

C[C:2]1(N=[CH2:1])C[NH:3][O:4]1 → C[C:2]1=N[CH2:1][NH+:3]([O-:4])C1 ([2,3] sigmatropic shift): broken C2–O4; formed C1–N3; activation energy 39.4 ± 2.1 kcal/mol; ΔE = -6.7 ± 0.5 kcal/mol

C=N[C:1]1(C)[CH2:2][NH:3][O:4]1 → C=N[C:1](C)=[O:4].[CH2:2]=[NH:3] (retro-[2+2] cycloaddition): broken C1–C2, N3–O4; activation energy 39.5 ± 2.1 kcal/mol; ΔE = -32.5 ± 0.5 kcal/mol

C[C:2]1(N=[CH2:1])O[NH:4][CH2:3]1 → C/[C:2](=N/[CH3:1])O[N:4]=[CH2:3] (rearrangement): broken C2–C3, N4–H5; formed C1–H5; activation energy 52.0 ± 2.1 kcal/mol; ΔE = -16.6 ± 0.5 kcal/mol

CC/C(=C(\C(N)O)[CH2:2][Cl:3])[CH3:1] → CCC(C(C(N)O)=[CH2:2])=[CH2:1].[ClH:3] (loss of hydrogen chloride): broken C1–H4, C2–Cl3; formed Cl3–H4; activation energy 41.2 ± 0.7 kcal/mol; ΔE = 17.1 ± 0.7 kcal/mol

CC/C(C)=C(/CCl)[CH:1]([NH2:2])[OH:3] → CC/C(C)=C(/CCl)[CH:1]=[O:3].[NH3:2] (loss of ammonia): broken C1–N2, O3–H4; formed N2–H4; activation energy 42.1 ± 0.7 kcal/mol; ΔE = 6.1 ± 0.7 kcal/mol

CC/[C:1](C)=C(\C(N)O)[CH2:2][Cl:3] → CC[C@:1](C)(C([C@@H](N)O)=[CH2:2])[Cl:3] ([1,3] shift of a group): broken C2–Cl3; formed C1–Cl3; activation energy 48.0 ± 0.7 kcal/mol; ΔE = -1.2 ± 0.7 kcal/mol

CC/C(C)=C(/CCl)[CH:1]([NH2:2])[OH:3] → CC/C(C)=C(/CCl)[CH:1]=[NH:2].[OH2:3] (loss of water): broken C1–O3, N2–H4; formed O3–H4; activation energy 53.6 ± 0.7 kcal/mol; ΔE = 8.8 ± 0.7 kcal/mol

CC[C:4](Cl)=C=[N:3][N:2]=[CH2:1] → CC[CH:4](Cl)C#[N:3].[CH:1]#[N:2] (loss of hydrogen cyanide): broken C1–H5, N2–N3; formed C4–H5; activation energy 20.1 ± 0.6 kcal/mol; ΔE = -41.7 ± 0.6 kcal/mol

C=[N:1][N:2]=C=[C:3](Cl)CC → C=[N:1][C:3](Cl)(C#[N:2])CC ([1,3] shift of a group): broken N1–N2; formed N1–C3; activation energy 22.2 ± 2.1 kcal/mol; ΔE = -43.7 ± 0.6 kcal/mol

CCC(Cl)=[C:2]=NN=[CH2:1] → CC/C(Cl)=[C:2]1\N=N[CH2:1]1 (ring closure (ring of 4)): formed C1–C2; activation energy 35.4 ± 0.6 kcal/mol; ΔE = -7.2 ± 0.6 kcal/mol

C[CH2:4]C(Cl)=[C:3]=N[N:2]=[CH2:1] → C/[CH:4]=C(\Cl)[C:3]1=N[N:2]1[CH3:1] (rearrangement): broken C4–H5; formed C1–H5, N2–C3; activation energy 59.4 ± 0.6 kcal/mol; ΔE = 9.5 ± 0.6 kcal/mol

CCC([C:2](CO)=[CH2:1])[SH:3] → CC[C@H]1[C@@:2](CO)([CH3:1])[S:3]1 (rearrangement): broken S3–H4; formed C1–H4, C2–S3; activation energy 46.7 ± 0.6 kcal/mol; ΔE = -9.7 ± 0.6 kcal/mol

OCC(=[CH2:1])[CH:2](S)[CH2:3][CH3:4] → OC/C([CH3:1])=[CH:2]\S.[CH2:3]=[CH2:4] (loss of ethylene): broken C2–C3, C4–H5; formed C1–H5; activation energy 60.7 ± 0.6 kcal/mol; ΔE = 24.7 ± 0.6 kcal/mol

C=C(CO)[CH:1]([SH:2])[CH2:3]C → C=C(CO)/[CH:1]=[CH:3]/C.[SH2:2] (loss of hydrogen sulfide): broken C1–S2, C3–H4; formed S2–H4; activation energy 63.4 ± 2.1 kcal/mol; ΔE = 16.2 ± 0.6 kcal/mol

C=[C:1](C(S)CC)[CH2:2][OH:3] → C=[CH:1]C(S)CC.[CH2:2]=[O:3] (loss of formaldehyde): broken C1–C2, O3–H4; formed C1–H4; activation energy 91.5 ± 0.6 kcal/mol; ΔE = 19.7 ± 0.6 kcal/mol

C=C=[C:1]=C(OC)[N:2](C)[CH2:3][CH2:4]C → C=C=[CH:1]/C(OC)=[N:2]/C.C[CH:4]=[CH2:3] (loss of propene): broken N2–C3, C4–H5; formed C1–H5; activation energy 51.6 ± 0.8 kcal/mol; ΔE = 10.0 ± 0.8 kcal/mol

FC[CH:1]1[PH:2][C:3](=S)[S:4]1 → FC[CH:1]=[PH:2].S=[C:3]=[S:4] (retro-[2+2] cycloaddition): broken C1–S4, P2–C3; activation energy 49.5 ± 2.1 kcal/mol; ΔE = 10.2 ± 0.5 kcal/mol

FCC1SC(=[S:2])[PH:1]1 → FCC1SC([SH:2])=[P:1]1 ([1,3] hydrogen shift): broken P1–H3; formed S2–H3; activation energy 49.8 ± 0.5 kcal/mol; ΔE = 3.4 ± 0.5 kcal/mol

FC[CH:1]1[PH:2][C:3](=S)[S:4]1 → FC[CH:1]=[S:4].S=[C:3]=[PH:2] (retro-[2+2] cycloaddition): broken C1–P2, C3–S4; activation energy 54.8 ± 0.5 kcal/mol; ΔE = 37.9 ± 0.5 kcal/mol

FCC1[PH:1][C:2](=S)[S:3]1 → FCC([P:1]=[C:2]=S)[SH:3] (rearrangement): broken P1–H4, C2–S3; formed S3–H4; activation energy 55.1 ± 0.5 kcal/mol; ΔE = 12.6 ± 0.5 kcal/mol

S=C1P[CH:3]([CH2:2][F:1])[S:4]1 → S=C1P[CH:3]([F:1])[CH2:2][S:4]1 (rearrangement): broken F1–C2, C3–S4; formed F1–C3, C2–S4; activation energy 64.2 ± 0.5 kcal/mol; ΔE = -6.7 ± 0.5 kcal/mol

S=C1S[CH:3]([CH2:2][F:1])[PH:4]1 → S=C1S[CH:3]([F:1])[CH2:2][PH:4]1 (rearrangement): broken F1–C2, C3–P4; formed F1–C3, C2–P4; activation energy 72.3 ± 0.5 kcal/mol; ΔE = -11.1 ± 0.5 kcal/mol